Calculated reactions, lowest barriers found (electronic energies, gas phase; relative to separate molecules; machine-learned potential)

Reactions of C=COC(=C)C.NC(=O)C(=O)O

| product | barrier (kJ/mol) | reaction energy (kJ/mol) |
|---|---|---|
| C=C(C)OC(C)OC(=O)C(N)=O | 113 ± 4 | -67 ± 4 |
| C=COC(=C)CC(N)(O)C(=O)O | 182 ± 4 | 20 ± 4 |
| C=C(C)OCCOC(=O)C(N)=O | 191 ± 4 | -44 ± 4 |
| C=COC(C)COC(=O)C(N)=O | 216 ± 4 | -32 ± 4 |
| C=C(C)OC(C)NC(=O)C(=O)O | 220 ± 4 | -89 ± 4 |
| C=COC(C)COC(=N)C(=O)O | 234 ± 4 | 22 ± 4 |

Reactions of C[C@@H](N)[C@H]1OC=CS1

| product | barrier (kJ/mol) | reaction energy (kJ/mol) |
|---|---|---|
| CC(N)/C=[S+]/C=C\[O-] | 146 ± 2 | 106 ± 2 |
| CC(N)/C=[S+]\C=C/[O-] | 151 ± 2 | 115 ± 2 |
| C[C@]1(N)[C@@H]2CO[C@H]1S2 | 266 ± 9 | 47 ± 2 |

Reactions of C=C/N=C/N=O.O/C(F)=C/P

| product | barrier (kJ/mol) | reaction energy (kJ/mol) |
|---|---|---|
| C=CN(/C=N\O)P/C=C(/O)F | 92 ± 9 | -194 ± 9 |
| C=CN/C=N\OP/C=C(/O)F | 95 ± 9 | -220 ± 9 |
| O=N/C=N/CCC(O)(F)C=P | 147 ± 9 | -113 ± 9 |